Easiest reactions found, calculated (electronic energies, gas phase; products apart; closed-shell steps only; machine-learned potential, ±0.03 eV)

CC(CCBr)N(C)CN

| product | reaction energy (eV) | barrier (eV) |
|---|---|---|
| C=N.CNC(C)CCBr | 0.85 | 2.39 |
| Br.C=CC(C)N(C)CN | 0.94 | 2.62 |


C=C1CCCN(C#N)C1=C

| product | reaction energy (eV) | barrier (eV) |
|---|---|---|
| C=C=C1CCCN=C=NC1 | 1.24 | 2.59 |
| C#CC(=C)CCCN=C=N | 1.51 | 3.01 |


CSC(=O)C(=O)SC(C)NS

| product | reaction energy (eV) | barrier (eV) |
|---|---|---|
| CSC(=O)C1(O)SC(C)[NH+]1[S-] | 0.89 | 1.26 |
| C=CNS.CSC(=O)C(O)=S | 1.18 | 1.76 |
| CS[C@]1(O)C(=O)S[C@H](C)N1S | 0.19 | 2.16 |
| CC1SC(=O)N1S.CS[C]O | 2.35 | 2.64 |